Easiest reactions found, calculated (gas phase, no zero-point energy; relative to the pair in contact; products in contact; ±0.5 kcal/mol)

From CC(=O)[O-].FC(F)CS
  CC(=O)O.FC(F)C[S-]   reaction energy -0.7 kcal/mol, barrier 1.4 kcal/mol  (hydrogen transfer between molecules)

From [N-]=[N+]=NCCF.[OH-]
  O.[N-]=N/N=C/CF   reaction energy +2.7 kcal/mol, barrier 9.9 kcal/mol  (hydrogen transfer between molecules)
  [F-].[N-]=[N+]=NCCO   reaction energy -19.3 kcal/mol, barrier 15.9 kcal/mol  (substitution at carbon)
  N#N.O[N-]CCF   reaction energy -9.1 kcal/mol, barrier 31.4 kcal/mol  (substitution at nitrogen)